Computed reactions, easiest found (electronic energies, gas phase; reactants and products apart; closed-shell steps only; machine-learned potential)

Reactions of C=C1C(=O)[C@@](C)(CC)S[C@H]1C

| product | reaction energy (kcal/mol) | barrier (kcal/mol) |
|---|---|---|
| C=C1[C@H](C)S[C@@]2(CC)C[C@@]12O | 24.0 ± 0.8 | 79.1 ± 2.2 |

Reactions of C/C=C(/N)COCO

| product | reaction energy (kcal/mol) | barrier (kcal/mol) |
|---|---|---|
| C=C(N)CC.O=CO | -12.1 ± 0.6 | 47.5 ± 0.6 |
| C/C=C(/N)CO.C=O | 17.3 ± 0.6 | 48.4 ± 0.6 |
| CCC(=N)COCO | -3.3 ± 0.6 | 68.2 ± 0.6 |
| C=C(N)C(C)O.C=O | 12.8 ± 0.6 | 68.8 ± 0.6 |
| C=CC(=C)N.OCO | 11.9 ± 0.6 | 71.3 ± 0.6 |

Reactions of CCN(C)SC(=S)[SiH2]C

| product | reaction energy (kcal/mol) | barrier (kcal/mol) |
|---|---|---|
| C=NCC.C[SiH2]C(=S)S | 13.5 ± 0.6 | 37.5 ± 0.6 |
| C/C=N\C.C[SiH2]C(=S)S | 13.0 ± 0.6 | 37.7 ± 0.6 |
| CCN1CC(S)([SiH2]C)S1 | 10.6 ± 0.6 | 88.2 ± 0.6 |

Reactions of C#C/[S+]=C(\C)C1=[BH-]C1C

| product | reaction energy (kcal/mol) | barrier (kcal/mol) |
|---|---|---|
| C#C[S+]1[BH2-]C(C=C)=C1C | -15.8 ± 0.6 | 16.7 ± 0.6 |
| C=C=C1BC1C.C=C=S | 22.7 ± 0.6 | 56.3 ± 0.6 |

Reactions of CCC(N=S)OC#N

| product | reaction energy (kcal/mol) | barrier (kcal/mol) |
|---|---|---|
| CC/C=N/SN=C=O | -34.0 ± 2.1 | 9.7 ± 2.1 |
| C/C=C/N=S.N=C=O | -13.2 ± 2.1 | 33.6 ± 2.1 |
| C=C.N#CO/C=N/S | 12.5 ± 2.1 | 40.0 ± 2.1 |
| CC/C(=N\S)OC#N | -21.1 ± 2.1 | 52.5 ± 2.1 |

Reactions of C1C2SSSN12.FC1=COCN1

| product | reaction energy (kcal/mol) | barrier (kcal/mol) |
|---|---|---|
| F/C1=C/N2CC(OCN1)SSS2 | -33.0 ± 0.9 | 71.6 ± 0.8 |

Reactions of C/C=C(\O)C=C=N

| product | reaction energy (kcal/mol) | barrier (kcal/mol) |
|---|---|---|
| CC1C(=N)C=C1O | -5.6 ± 0.5 | 29.7 ± 0.5 |
| CC/C(O)=C\C#N | -29.6 ± 0.5 | 36.9 ± 0.5 |
| CC=C=CC#N.O | 3.5 ± 0.5 | 50.8 ± 0.5 |
| C=C/C(O)=C\[C]N | 26.7 ± 0.5 | 60.7 ± 0.5 |
| C=C=N.CC=C=O | 18.9 ± 0.5 | 60.8 ± 0.5 |

Reactions of C/C=C1/CNN(CP)C1=N

| product | reaction energy (kcal/mol) | barrier (kcal/mol) |
|---|---|---|
| C=CC1=C(N)N(CP)NC1 | 4.5 ± 0.7 | 46.8 ± 0.7 |
| C/C=C(/CN)C(=N)/N=C/P | -8.4 ± 0.7 | 67.7 ± 0.7 |
| C/C=C/CNN(C#N)CP | 14.3 ± 0.7 | 101.6 ± 0.8 |